Computed reactions, easiest found (gas phase, no zero-point energy; relative to separate molecules; products apart, ions in contact; closed-shell steps only)

Start: CCNSCOC(C)C

| product | barrier (kJ/mol) | reaction energy (kJ/mol) | kind |
|---|---|---|---|
| C=CC.CCNSCO | 289 ± 3 | 73 ± 3 | loss of propene |
| C=O.CCNSC(C)C | 317 ± 3 | 51 ± 3 | loss of formaldehyde |

Start: C=C=C[C@@H](C=C)[C@H](C)O

| product | barrier (kJ/mol) | reaction energy (kJ/mol) | kind |
|---|---|---|---|
| C=C/C=C/C=C.CC=O | 175 ± 2 | -20 ± 2 | loss of acetaldehyde |
| C=C=C/C=C\C.CC=O | 185 ± 2 | 43 ± 2 | loss of acetaldehyde |
| C=C/C=C\C=C.C=CO | 241 ± 2 | 25 ± 2 |  |
| C=C=C/C=C/C.C=CO | 246 ± 2 | 77 ± 2 |  |
| C#C.C=C/C=C/C(C)O | 284 ± 2 | 101 ± 2 | loss of acetylene |
| C#CC.C=C=CC(C)O | 291 ± 2 | 145 ± 2 |  |

Start: C=NC1(C(C)C)CON1

| product | barrier (kJ/mol) | reaction energy (kJ/mol) | kind |
|---|---|---|---|
| C=NC(=N)C(C)C.C=O | 177 ± 9 | -124 ± 3 | retro-[2+2] cycloaddition |
| C=N.CC(C)C1=NOC1 | 207 ± 3 | 52 ± 3 |  |

Start: C#CCCC#N.C=CC(N)SN

| product | barrier (kJ/mol) | reaction energy (kJ/mol) | kind |
|---|---|---|---|
| C[C@@H](C=C=CCC#N)[C@@H](N)SN | 151 ± 4 | -117 ± 4 | addition |
| C#CCC=C=N[C@@H](C)[C@H](N)SN | 167 ± 4 | 17 ± 4 | addition |

Start: C=CC(=N)/N=C(/Cl)CN

| product | barrier (kJ/mol) | reaction energy (kJ/mol) | kind |
|---|---|---|---|
| C=CC1(N)N=C(Cl)CN1 | 204 ± 3 | -26 ± 3 |  |
| N=C1CCNCC(Cl)=N1 | 243 ± 3 | -41 ± 3 |  |

Start: NC1=C(Br)COCO1

| product | barrier (kJ/mol) | reaction energy (kJ/mol) | kind |
|---|---|---|---|
| C=C(Br)C(N)=O.C=O | 119 ± 2 | 20 ± 2 | retro-[4+2] cycloaddition |
| N=C1OCOCC1Br | 252 ± 2 | -11 ± 2 | [1,3] hydrogen shift |
| [NH-]C1=C(Br)COC[OH+]1 | 282 ± 2 | 261 ± 2 | [1,3] hydrogen shift |
| NC1=C(CBr)OCO1 | 328 ± 2 | 27 ± 2 |  |
| [Br-].[NH2+]=C1C=COCO1 | 331 ± 2 | -17 ± 3 | loss of bromide |

Start: C=C(C)[C@@]1(C)OC[C@H](S)O1

| product | barrier (kJ/mol) | reaction energy (kJ/mol) | kind |
|---|---|---|---|
| C=C(C)C(C)(O)OCC=S | 162 ± 3 | 47 ± 3 |  |
| CC(C)=C(C)OC(S)C=O | 233 ± 3 | 36 ± 3 |  |
| C=C(C)C1(C)OC=CO1.S | 255 ± 3 | 91 ± 3 | loss of hydrogen sulfide |
| CC1(C)[C@@]2(C)OC[C@]1(S)O2 | 284 ± 9 | 22 ± 3 |  |

Start: CC1=NOCN1

| product | barrier (kJ/mol) | reaction energy (kJ/mol) | kind |
|---|---|---|---|
| C=[NH+]/C(C)=N\[O-] | 239 ± 2 | 140 ± 2 | ring opening |
| CC1=N[OH+]C[N-]1 | 267 ± 2 | 167 ± 2 | hydrogen shift |
| C=C1NCON1 | 309 ± 2 | 77 ± 2 | [1,3] hydrogen shift |
| C/N=C(/C)N=O | 376 ± 2 | 120 ± 9 |  |

Start: C=C1CCPC1.N#CSCS

| product | barrier (kJ/mol) | reaction energy (kJ/mol) | kind |
|---|---|---|---|
| N=C(CC1=CCPC1)SCS | 138 ± 3 | -71 ± 3 | addition |
| N#CSCSCC1CCPC1 | 194 ± 4 | -95 ± 3 | addition |
| SCSC1=NCC12CCPC2 | 234 ± 3 | -37 ± 3 | [2+2] cycloaddition |
| N=C(CC12C=[PH]1CC2)SCS | 259 ± 3 | 192 ± 3 |  |
| C=C1CCP(C(=N)SCS)C1 | 286 ± 3 | -78 ± 3 | addition |
| C=C1CCP(/N=C/SCS)C1 | 289 ± 3 | -89 ± 3 | addition |

Start: C/C=C(/N)C(C)(O)O

| product | barrier (kJ/mol) | reaction energy (kJ/mol) | kind |
|---|---|---|---|
| CC[C@@]1(N)O[C@]1(C)O | 166 ± 2 | 26 ± 2 |  |
| C/C=C(/N)C(C)=O.O | 207 ± 2 | 25 ± 2 | loss of water |
| C=C(O)/C(N)=C\C.O | 282 ± 2 | 77 ± 2 | loss of water |
| CCC(=N)C(C)(O)O | 284 ± 2 | -26 ± 2 | [1,3] hydrogen shift |
| C.C/C=C(/N)C(=O)O | 333 ± 3 | -19 ± 2 | loss of methane |

Start: C[C@@H]1N[C@H](S)[C@H](C)[Si@H]1F

| product | barrier (kJ/mol) | reaction energy (kJ/mol) | kind |
|---|---|---|---|
| C[C@@H]1[NH2+][C@H]([S-])[C@H](C)[Si@H]1F | 128 ± 3 | 75 ± 3 | [1,3] hydrogen shift |
| CC[Si@@H](F)[C@H](C)NC=S | 282 ± 3 | -25 ± 3 |  |
| C=C[Si@H](F)[C@@H](C)[C@H](N)S | 294 ± 3 | 29 ± 3 |  |
| CC1=[SiH][C@@H](C)[C@@H](S)N1.F | 394 ± 3 | 319 ± 3 | loss of hydrogen fluoride |

Start: C[C@@]1([C@@H](F)CF)CS1

| product | barrier (kJ/mol) | reaction energy (kJ/mol) | kind |
|---|---|---|---|
| C/C(=C/S)C(F)CF | 239 ± 9 | 12 ± 2 |  |
| C/C(CS)=C(\F)CF | 251 ± 2 | 17 ± 2 |  |
| C=C(CS)C(F)CF | 256 ± 2 | 23 ± 2 |  |